Computed activation energies (gas phase, electronic energies; ±0.5 kcal/mol)

N[C@H]1OC[S:1][C@H:2]1[OH:3] → NC(OC[SH:1])[CH:2]=[O:3] (rearrangement): broken S1–C2, O3–H4; formed S1–H4; activation energy 49 kcal/mol

O[C@@H]1SC[O:3][C@@H:2]1[NH2:1] → OC(SC[OH:3])[CH:2]=[NH:1] (rearrangement): broken N1–H4, C2–O3; formed O3–H4; activation energy 56 kcal/mol